Calculated barriers (electronic energies, gas phase; closed-shell steps only; machine-learned potential)

Reactions of C=C(C)CC(=N)Br
1. Br.C=C(C)CC#N; barrier 36 ± 1 kcal/mol  (loss of hydrogen bromide)
2. Br.C=C(C)C=C=N; barrier 43 ± 1 kcal/mol  (loss of hydrogen bromide)
3. C=C(C)C.N#CBr; barrier 50 ± 1 kcal/mol
4. CC1CN=C(Br)C1; barrier 87 ± 1 kcal/mol

* * *

Reactions of C#CC(C)C(S)S
1. C#CC(C)C=S.S; barrier 45 ± 1 kcal/mol  (loss of hydrogen sulfide)
2. C=C=CC.S=CS; barrier 45 ± 1 kcal/mol
3. C#C/C(C)=C/S.S; barrier 65 ± 1 kcal/mol  (loss of hydrogen sulfide)
4. C#CCC.S=CS; barrier 80 ± 1 kcal/mol

* * *

Reactions of C1CC12OSS2
1. S=[O+]C1([S-])CC1; barrier 27 ± 2 kcal/mol  (ring opening)
2. O=C1CCS1=S; barrier 28 ± 2 kcal/mol
3. [S-]S[O+]=C1CC1; barrier 30 ± 2 kcal/mol  (ring opening)

* * *

Reactions of CN1CCCC(C)(F)O1
1. C=C1CCCN(C)O1.F; barrier 49 ± 1 kcal/mol  (loss of hydrogen fluoride)
2. CC1=CCCN(C)O1.F; barrier 54 ± 1 kcal/mol  (loss of hydrogen fluoride)
3. C=NCCCC(C)(O)F; barrier 57 ± 1 kcal/mol
4. C/N=C/CCC(C)(O)F; barrier 66 ± 2 kcal/mol
5. CN[C@H]1CC[C@](C)(F)O1; barrier 78 ± 1 kcal/mol

* * *

Reactions of CC1=CNSCC1
1. CC(C=N)CC=S; barrier 61 ± 1 kcal/mol
2. C=C/C(C)=C\NS; barrier 67 ± 2 kcal/mol

* * *

Reactions of O=c1osnc1C1CO1
1. O=C1O[S+]=N/C1=C/C[O-]; barrier 48 ± 2 kcal/mol  (ring opening)
2. CC(=O)c1nsoc1=O; barrier 64 ± 2 kcal/mol
3. O=C1OSN/C1=C1\CO1; barrier 89 ± 1 kcal/mol  ([1,3] hydrogen shift)